[1,5] shift of a group: 9 computed examples (gas phase, electronic energies; closed-shell steps only; machine-learned potential)

(reaction energy; kcal/mol)
CC(=O)/N=C(/F)C1N[SiH2]1 → CC1=NC(F)=CN[SiH2]O1: -48.4 ± 0.6
S=C1N=CCC1S → C=C/N=C1/SC1S: +29.0 ± 0.5
C#CN(N=C)C(=O)C(C)S → C=N[N+](=C=CS)/C([O-])=C/C: +41.8 ± 2.1
Nc1cc(=O)so1 → NC(=O)/C=C1/OS1: +33.1 ± 0.5
FC#CC#CC1CN1 → FC1=C=C=C=CCN1: +5.4 ± 0.6
O=C(O)C=C=NCO → N#C/C=C(/O)OCO: -0.7 ± 0.6
CN(N)C(N)=C=C=C=O → C/N=C(/N)C#CC(N)=O: -59.3 ± 0.7
C=CSC#C/C=C/O → C=CC(O)C=C=C=S: +2.7 ± 0.6
CNO/C=C1/CCC1=S → CNSC1=C(C=O)CC1: -33.2 ± 0.6